Calculated barriers (gas phase, electronic energies; closed-shell steps only)

reaction, barrier (kJ/mol)
CC(F)/N=C(\F)C(C)(C)N>>C[C@@H](F)N[C@]1(F)NC1(C)C,278 ± 3
CC(F)/N=C(\F)C(C)(C)N>>C=CF.CC(C)(N)C(=N)F,325 ± 3
CC(F)/N=C(\F)C(C)(C)N>>C=C(C)/C(F)=N/C(C)F.N,328 ± 3
C=CC[N+](=C)COC>>C=CC[N+](=C)C.C=O,140 ± 2
C=CC[N+](=C)COC>>C#[N+]COC.C=CC,245 ± 2
C=CC[N+](=C)COC>>C=CC[NH+]1CCOC1,352 ± 2
C/N=C\SC=C=O>>C=C=O.C=NC=S,232 ± 2
C/N=C\SC=C=O>>O=C1CS1.[C-]#[N+]C,239 ± 2
CC(C)N(C=O)C(=O)C(=O)Cl>>CC(C)N(C=O)C(=O)Cl.[C-]#[O+],169 ± 3
CC(C)N(C=O)C(=O)C(=O)Cl>>C=CC.O=CNC(=O)C(=O)Cl,285 ± 3
BC1=C(Br)CCS1>>Br[C@@]12B[C@H]1SCC2,188 ± 2
BC1=C(Br)CCS1>>BrC1=CBSCC1,205 ± 2
BC1=C(Br)CCS1>>[BH2-]=C1[SH+]CC=C1Br,213 ± 2
BC1=C(Br)CCS1>>BrC1(C2=[S+][BH2-]2)CC1,265 ± 9
BC1=C(Br)CCS1>>BC1=CC(Br)CS1,276 ± 9
BC1=C(Br)CCS1>>C/C=C(/Br)C1=[S+][BH2-]1,299 ± 2
N=NC1=C=CCC=C1>>N#[N+][C-]1C=CCC=C1,60 ± 9
N=NC1=C=CCC=C1>>C1#CCCC=C1.N#N,130 ± 3
N=NC1=C=CCC=C1>>C#C/C(=C\C=C)N=N,144 ± 2
N=NC1=C=CCC=C1>>C1=C=CCCC=1.N#N,146 ± 3
C=C(C)C(N)(F)S>>C=C(C)C(N)=S.F,121 ± 2
C=C(C)C(N)(F)S>>C=C(C)C([NH3+])(F)[S-],146 ± 2
C=C(C)C(N)(F)S>>C=C(C)C(=N)S.F,158 ± 2
C=C(C)C(N)(F)S>>C=C(C)C(=N)F.S,182 ± 2
C=C(C)C(N)(F)S>>C/C(CF)=C(\N)S,204 ± 2
C=C(C)C(N)(F)S>>CC1(C)SC1(N)F,219 ± 2
C=C/C(C)=C(/C#CN)C[SiH3]>>C=C[C@@H](C)[C@@]1(C#CN)C[SiH2]1,244 ± 3
C=C/C(C)=C(/C#CN)C[SiH3]>>C=CC(C)C1=C=C(N)[SiH2]C1,294 ± 3